Computed reactions, easiest found (gas phase, no zero-point energy; reactants and products apart; closed-shell steps only; from a machine-learned potential)

COC(C)C/C=C1\CS1
  COC(C)/C=C/C(C)=S   barrier 242 ± 3 kJ/mol, reaction energy -52 ± 3 kJ/mol

* * *

NC1=C(CO)C(=O)[O+](CO)[BH2-]1
  C=O.NC1=C(CO)C(O)=[O+][BH2-]1   barrier 76 ± 3 kJ/mol, reaction energy 28 ± 3 kJ/mol  (loss of formaldehyde)
  C=C1C(=N)[BH2-][O+](CO)C1=O.O   barrier 182 ± 3 kJ/mol, reaction energy 121 ± 3 kJ/mol  (loss of water)

* * *

O=NC1C=COC=N1
  C#N.O=C/C=C\N=O   barrier 203 ± 2 kJ/mol, reaction energy 75 ± 2 kJ/mol  (retro-[4+2] cycloaddition)
  O=N[C@@]12C[C@@H]1OC=N2   barrier 253 ± 3 kJ/mol, reaction energy 40 ± 2 kJ/mol
  O=NC1=N[C@@H]2O[C@@H]2C1   barrier 267 ± 2 kJ/mol, reaction energy 61 ± 9 kJ/mol
  O/N=c1/ccocn1   barrier 273 ± 2 kJ/mol, reaction energy -106 ± 2 kJ/mol  ([1,3] hydrogen shift)
  O/C=C\c1ncon1   barrier 295 ± 2 kJ/mol, reaction energy -193 ± 2 kJ/mol
  C#C.O=C/N=C\N=O   barrier 315 ± 3 kJ/mol, reaction energy 217 ± 9 kJ/mol  (retro-[4+2] cycloaddition)
  O=NC1=NCOC=C1   barrier 398 ± 2 kJ/mol, reaction energy 14 ± 9 kJ/mol  ([1,3] hydrogen shift)

* * *

CC1=C(C)NC=N1.NN1C(=O)ON1O
  C=C1N=CN[C@@]1(C)[C@]1(O)ON(O)N1N   barrier 155 ± 4 kJ/mol, reaction energy 62 ± 4 kJ/mol  (addition)
  Cc1ncn(C(=O)N(N)N(O)O)c1C   barrier 226 ± 4 kJ/mol, reaction energy -58 ± 4 kJ/mol